Computed activation energies (gas phase, electronic energies; from a machine-learned potential, ±0.03 eV)

C/C=N/N(CSO)[C:1](=[NH:2])[Cl:3]>>C/C=N/N(CSO)[C:1]#[N:2].[ClH:3]
broken C1-Cl3, N2-H4; formed Cl3-H4
Ea = 1.35 eV

C/[CH:1]=[N:2]/[N:3](CSO)C(Cl)=[NH:4]>>C[C:1]#[N:2].OSC/[N:3]=C(/Cl)[NH2:4]
broken C1-H5, N2-N3; formed N4-H5
Ea = 1.90 eV

C/C=N/[N:1](CSO)[C:2](Cl)=[NH:3]>>C/C=N/[NH:1]CSO.Cl[C:2]#[N:3]
broken N1-C2, N3-H4; formed N1-H4
Ea = 2.63 eV